Easiest reactions found, calculated (electronic energies, gas phase; reactants and products apart)

reaction, barrier, reaction energy (kcal/mol)
CO.N#CBr>>Br.COC#N,41.8 ± 0.4,-1.7 ± 0.4
CO.N#CBr>>COC(=N)Br,46.8 ± 0.4,-23.0 ± 0.4
CO.N#CBr>>C/N=C(\O)Br,70.2 ± 0.3,-23.0 ± 0.4
CO.N#CBr>>CBr.N#CO,76.5 ± 0.4,-7.5 ± 0.4
CO.N#CBr>>C#N.COBr,79.7 ± 2.0,25.1 ± 0.4
C=C(CC)C(C)(S)OC>>C=C(CC)C(C)=S.CO,38.8 ± 0.6,10.2 ± 0.6
C=C(CC)C(C)(S)OC>>C=C(S)C(=C)CC.CO,65.7 ± 0.6,15.9 ± 0.6
C=C(CC)C(C)(S)OC>>C=CCC.COC(C)=S,75.5 ± 0.6,6.7 ± 0.6